Addition, calculated (gas phase, electronic energies; relative to separate molecules)

(barrier, reaction energy; kJ/mol)
C/C=N\C(=O)F.COC(O)N=S → CO[C@@H](N=S)O[C@H](C)/N=C(\O)F: 80 ± 9, -22 ± 9
C#N.C=NCCC → CC/C=N/CC=N: 144 ± 2, -53 ± 2
BO.C/N=C/C(F)(F)F → CN(BO)CC(F)(F)F: 75 ± 3, -251 ± 3
Br.C=NCc1ccc(F)cc1 → C=NCC1=CCC(F)(Br)C=C1: 176 ± 4, 46 ± 4
C=COC.C=NCS(C)=O → COC(C)C/N=C/S(C)=O: 156 ± 3, -93 ± 3
C=NCC(C)C.c1c[nH]cn1 → CC(C)/C=N/CC1CNC=N1: 176 ± 3, -32 ± 3